Lowest calculated barriers found (gas phase, no zero-point energy; relative to separate molecules; products apart, ions in contact; closed-shell steps only)

product, barrier, reaction energy (kcal/mol)

Reactions of COC#CP(C)CSC
CO/C=[C-]/P12(C)C[S+]1C2	59.9 ± 2.1	8.4 ± 0.7
COC(C)=C=PCSC	75.1 ± 2.1	-8.1 ± 0.6
CO/C(C)=C1\SCP1C	77.4 ± 0.6	-29.9 ± 0.6
C#COC.C/P=C/SC	83.7 ± 0.6	30.6 ± 0.6

* * *

Reactions of COCO[S+](C)C1CS1
C=O.C=[S+]C1CS1.CO	46.8 ± 0.6	23.3 ± 0.7
C/[O+]=C/O.CSC1CS1	66.3 ± 0.6	-17.2 ± 0.6

* * *

Reactions of C/C=C\SCF.C=c1nnoc1=C
C[C@H]1Cc2nnoc2C[C@H]1SCF	14.4 ± 0.9	-58.8 ± 0.9

* * *

Reactions of C=C1N/C1=N/C(O)SCF
C=C1NC1/N=C/O.FC=S	38.3 ± 0.7	3.2 ± 0.7
C=C1NC1/N=C\O.FC=S	39.9 ± 0.8	1.5 ± 0.7
C=C1N/C1=N/C=O.FCS	42.3 ± 0.7	9.7 ± 0.7
C=CC(=N)/N=C(\O)SCF	44.5 ± 0.7	-56.1 ± 0.7
C=C1NC1=N.O=CSCF	77.0 ± 0.7	9.4 ± 0.7

* * *

Reactions of C=C(C)C(N)C(=S)OC
COC(=S)[C@]1(N)C[C@H]1C	61.5 ± 0.7	6.8 ± 0.6
C=C(C)/C(N)=C(\S)OC	63.2 ± 0.6	11.9 ± 0.6
C=C1CS[C@H](OC)[C@H]1N	72.2 ± 2.1	0.8 ± 0.6
COC(=S)C1NC1(C)C	77.2 ± 0.6	5.3 ± 0.6

* * *

Reactions of CCC(=O)C(Br)N(C)C
C=NC.CC/C(O)=C\Br	66.6 ± 0.6	33.1 ± 0.6
CN(C)CC(=O)CCBr	72.5 ± 0.6	6.0 ± 0.6
CBr.CCC(=O)/C=N/C	74.4 ± 0.7	16.0 ± 0.6
C/C=C(\O)C(Br)N(C)C	75.3 ± 0.6	8.5 ± 0.6
CC.CN(C)C(Br)=C=O	95.0 ± 0.6	42.8 ± 0.6

* * *

Reactions of C[SiH2]CCC(C)(N)SC
CS.C[SiH2]CCC(C)=N	45.5 ± 0.6	17.5 ± 0.6
C=S.C[SiH2]CCC(C)N	70.9 ± 2.1	29.9 ± 0.6
C[SiH2]C/C=C(/C)SC.N	74.0 ± 0.6	14.3 ± 0.6
CC[SiH2]C.CSC(C)=N	101.3 ± 0.6	13.7 ± 0.6

* * *

Reactions of CN(O)C(S)(CC=O)SN
C=CO.CN(O)C(=S)SN	35.9 ± 0.7	5.8 ± 0.7
CN(O)[C@]1(S)C[C@@H](O)NS1	36.2 ± 0.7	-6.7 ± 0.7
C=NC(S)(CC=O)SN.O	59.9 ± 0.7	-21.9 ± 0.7

* * *

Reactions of NC(=S)CCl.O=CC(=S)N=O
N=C(CCl)SC(O)C(=S)N=O	4.0 ± 2.1	-6.7 ± 2.1
N=C(CCl)SC=O.ON=C=S	12.5 ± 2.1	-13.1 ± 2.2
N/C(=C\Cl)SC(O)C(=S)N=O	16.3 ± 2.1	-2.5 ± 2.1

* * *

Reactions of CC(C)=CN=O.Cc1ncn(C)c1P
CC1=NC(C(C)(C)/C=N/O)N(C)C1=P	16.8 ± 1.0	-23.8 ± 1.0
Cc1nc(O/N=C/C(C)C)n(C)c1P	66.2 ± 1.0	-26.6 ± 1.0

* * *

Reactions of C=COSCC.O=C(Cl)CC12N=S1O2
CCSOCCO/C(Cl)=C\C12N=S1O2	44.0 ± 1.0	2.2 ± 1.0

* * *

Reactions of [BH3-]C(C)(C#[O+])COC
BC(C)(C=O)COC	8.8 ± 0.6	-12.0 ± 0.6
BC(C)(C)C(=O)OC	35.4 ± 0.6	-39.0 ± 0.6
BC(C)(C)C=O.C=O	48.4 ± 0.6	-4.4 ± 0.6
[BH3-]C1(C)COCC1=[OH+]	80.4 ± 0.6	-8.0 ± 0.6